Loss of hydrogen fluoride, calculated barrier (gas phase, no zero-point energy; closed-shell steps only; from a machine-learned potential, ±0.6 kcal/mol)

(barrier; kcal/mol)
C[C@@H]1CC(=N)C[C@H]1F | CC1=CCC(=N)C1.F | 60.4
CC1(F)C=CCC1=O | CC1=CC=CC1=O.F | 53.2
CPC(C)(F)C=O | C=C(C=O)PC.F | 59.6
CC1=CC(N)(F)C=NC1 | CC1=CC(=N)C=NC1.F | 36.4
CO/C(CF)=C(\Cl)C(C)(O)F | C=C(O)/C(Cl)=C(\CF)OC.F | 59.2
COC(C)(OC)C(N)(O)F | COC(C)(OC)C(N)=O.F | 25.6